Easiest computed reactions found for COP(=O)(O)O, by partner (gas phase, electronic energies; relative to separate molecules; products apart, ions in contact; ±0.03 eV)

- hydrogen bromide → CO[P+](O)(O)O.[Br-] (barrier -0.32 eV, reaction energy -0.38 eV)
- hydrogen fluoride → COP(O)(O)(O)F (barrier 0.04 eV, reaction energy -0.28 eV)
- N,N-dimethylvinylamine → COP(=O)(O)OC(C)N(C)C (barrier 0.13 eV, reaction energy -0.79 eV)
- performic acid → COP(O)(O)(O)OOC=O (barrier 0.24 eV, reaction energy +0.10 eV)
- phosphaethene → COP(=O)(O)OPC (barrier 0.29 eV, reaction energy -1.55 eV)
- hydrogen cyanide → COP(=O)(O)OC=N (barrier 0.73 eV, reaction energy -0.32 eV)
- dimethylborane → COP(=O)(O)OB(C)C.[H][H] (barrier 0.74 eV, reaction energy -1.20 eV)
- methyl vinyl ether → COC(C)OP(=O)(O)OC (barrier 0.75 eV, reaction energy -0.85 eV)
- ozone → COP(=O)(O)OOOO (barrier 0.83 eV, reaction energy +0.54 eV)
- nitrone → COP1(O)(O)OCN(C)O1 (barrier 0.93 eV, reaction energy -0.07 eV)
- methanol → COP(O)(O)(O)OC (barrier 1.03 eV, reaction energy +0.19 eV)
- silane → CO[PH](O)(O)O[SiH3] (barrier 1.05 eV, reaction energy -0.16 eV)
- vinyl alcohol → COP(O)(O)(O)CC=O (barrier 1.17 eV, reaction energy +0.71 eV)
- hydrazine → COP(O)(O)(O)NN (barrier 1.24 eV, reaction energy +0.56 eV)
- 1,3-butadiene → C=CC(C)OP(=O)(O)OC (barrier 1.24 eV, reaction energy -0.58 eV)
- imidazole → COP(=O)(O)OC1CNC=N1 (barrier 1.26 eV, reaction energy 0.00 eV)
- furan → COP(=O)(O)OC1C=COC1 (barrier 1.30 eV, reaction energy +0.15 eV)
- methylamine → CNP(O)(O)(O)OC (barrier 1.43 eV, reaction energy +0.81 eV)
- aniline → COP(O)(O)(O)Nc1ccccc1 (barrier 1.46 eV, reaction energy +0.68 eV)
- ammonia → COP(N)(O)(O)O (barrier 1.53 eV, reaction energy +0.66 eV)
- hydroxylamine → COP(O)(O)(O)NO (barrier 1.55 eV, reaction energy +0.61 eV)
- methyl azide → COP1(O)(O)ON=NN1C (barrier 1.57 eV, reaction energy +1.05 eV)
- pyrrole → COP(O)(O)(O)n1cccc1 (barrier 1.61 eV, reaction energy +0.68 eV)
- 1-methoxybutadiene → CO/C=C/CCOP(=O)(O)OC (barrier 1.70 eV, reaction energy -0.43 eV)
- methyllithium → [Li][CH2]P(O)(O)(O)OC (barrier 2.03 eV, reaction energy +1.19 eV)
- isoprene → C=CC(C)COP(=O)(O)OC (barrier 2.17 eV, reaction energy -0.38 eV)
- boron trifluoride → CF.O=P(O)(O)OB(F)F (barrier 2.20 eV, reaction energy +0.37 eV)